Retro-[4+2] cycloaddition, calculated barrier and reaction energy (gas phase, electronic energies; products apart; closed-shell steps only; ±0.6 kcal/mol)

barrier, reaction energy in kcal/mol
CN1C=CNCS1 → C/N=C/C=N.C=S: 39.7, 24.4
CC1=COC(=O)OS1 → CC(=S)C=O.O=C=O: 25.9, -24.3
O=C=C1CCN=CS1 → C=C=C=O.C=NC=S: 64.9, 57.6
ClC1=CNOC(Br)C1 → C=C(Cl)C=N.O=CBr: 18.6, -17.5
CC1C=CN(C=O)OC1 → C/C=C/C=N/C=O.C=O: 33.2, 1.5
OC1=C=CC(Cl)OC1 → C=O.OC#C/C=C/Cl: 41.0, 17.9
NC1CC=C(F)OO1 → C=CC(=O)F.NC=O: 7.0, -68.6
OC1=C=CC(Cl)OC1 → C#CC(=C)O.O=CCl: 28.1, -3.2
C=C1C=C=C(Cl)SC1 → C#CC(=S)Cl.C=C=C: 57.6, 36.0
CC1OCC=C=C1O → C=CC#CO.CC=O: 38.9, 10.2